Calculated reactions, lowest barriers found (gas phase, electronic energies; reactants and products apart; closed-shell steps only)

# C=CB(CC)C(C)(C)C

| product | barrier (kJ/mol) | reaction energy (kJ/mol) |
|---|---|---|
| C=C(C)C.C=CBCC | 140 ± 3 | +112 ± 3 |
| C=CB(C)CC(C)(C)C | 260 ± 3 | -24 ± 3 |


# COPC(C)(C)C

| product | barrier (kJ/mol) | reaction energy (kJ/mol) |
|---|---|---|
| C=C(C)C.COP | 233 ± 2 | +109 ± 2 |
| C=[O+][PH-].CC(C)C | 333 ± 9 | +251 ± 9 |
| C=O.CC(C)(C)P | 342 ± 2 | +112 ± 2 |
| C.COP=C(C)C | 368 ± 9 | +58 ± 2 |


# CCC(C)(C)C(C)SC=O

| product | barrier (kJ/mol) | reaction energy (kJ/mol) |
|---|---|---|
| C=CC(C)(C)CC.OC=S | 228 ± 3 | +113 ± 3 |
| CC(S)C(C)(C)CCC=O | 350 ± 3 | +38 ± 3 |
| CC[C@](C)(CC=O)[C@H](C)S | 352 ± 3 | +39 ± 3 |
| C[C@H]1S[C@@H](O)[C@@H](C)C1(C)C | 369 ± 3 | -20 ± 3 |
| CC(=S)C=O.CCC(C)C | 391 ± 3 | +109 ± 3 |
| CCC(C)(C)C(C)C(=O)S | 396 ± 4 | -12 ± 3 |


# C=CC(/C=C/C)CN

| product | barrier (kJ/mol) | reaction energy (kJ/mol) |
|---|---|---|
| C/C=C/C=C/C.C=N | 192 ± 2 | +67 ± 2 |
| C/C=C/C1[CH-]C[NH2+]C1 | 246 ± 2 | +242 ± 2 |
| C=C[C@H]1[C@H](C)[C@H]1CN | 275 ± 2 | +23 ± 2 |
| C/C=C/[C@H]1CN[C@@H]1C | 309 ± 2 | +23 ± 2 |
| C#C.CC/C=C/CN | 312 ± 2 | +165 ± 2 |
| C[C@H]1C[C@@H]2[C@@H](CN)[C@@H]21 | 328 ± 9 | +46 ± 2 |


# C=C(CS)CS.S=CN1CN1

| product | barrier (kJ/mol) | reaction energy (kJ/mol) |
|---|---|---|
| C=C(CS)CSC(S)N1CN1 | 129 ± 3 | -56 ± 3 |


# C=CCC(O)=S.O=C1PC1F

| product | barrier (kJ/mol) | reaction energy (kJ/mol) |
|---|---|---|
| OC(=S)/C=C\C[C@]1(O)P[C@H]1F | 79 ± 3 | -124 ± 3 |
| C=CC[C@](O)(S)OC1=P[C@@H]1F | 94 ± 3 | -31 ± 3 |


# CNC(N)/C(O)=C(\C)Cl

| product | barrier (kJ/mol) | reaction energy (kJ/mol) |
|---|---|---|
| C/N=C/C(O)=C(\C)Cl.N | 222 ± 3 | +42 ± 3 |
| C/C(Cl)=C(/O)C=N.CN | 266 ± 3 | +63 ± 3 |
| C=C=C(O)C(N)NC.Cl | 335 ± 3 | +143 ± 3 |


# C=CC(O)(C=C)C(C)C

| product | barrier (kJ/mol) | reaction energy (kJ/mol) |
|---|---|---|
| C=C/C(O)=C/C.C=CC | 252 ± 2 | +68 ± 2 |
| C#C.C/C=C(\O)C(C)C | 289 ± 2 | +138 ± 2 |
| C=C[C@]1(C(C)C)C[C@@H]1O | 309 ± 8 | +29 ± 2 |
| C=CC(=O)C=C.CCC | 358 ± 2 | +37 ± 2 |
| C=C[C@]1(O)CCC[C@@H]1C | 430 ± 2 | -69 ± 2 |
| CC(C)C1(O)C=CCC1 | 440 ± 2 | -84 ± 2 |